Loss of isocyanic acid, calculated barrier and reaction energy (electronic energies, gas phase; products apart; closed-shell steps only; from a machine-learned potential, ±3 kJ/mol)

barrier, reaction energy in kJ/mol
CCOC(O)(P)OC#N | CCOC(=O)P.N=C=O | 20 | -125
CC(C)(N)N=C=O | C=C(C)N.N=C=O | 147 | 76
NC(=O)CC(F)Cl | CC(F)Cl.N=C=O | 358 | 60
NC(=O)CC(Cl)OC(F)(F)F | CC(Cl)OC(F)(F)F.N=C=O | 359 | 60
NC(=O)CC(Cl)C1CC1 | CC(Cl)C1CC1.N=C=O | 359 | 66
NC(=O)[C@]1(F)C(=O)[C@@H]2C[C@@H]21 | N=C=O.O=C1[C@H](F)[C@H]2C[C@@H]12 | 382 | 77